Computed reactions, easiest found (gas phase, electronic energies; relative to separate molecules)

# O=C1CN=N1.OCCP
→ OC1(OCCP)CN=N1: activation energy 33.1 ± 0.6 kcal/mol, ΔE -11.7 ± 0.6 kcal/mol
→ N=NCC(=O)OCCP: activation energy 43.3 ± 0.8 kcal/mol, ΔE -36.0 ± 0.6 kcal/mol
→ O=C1CN(OCCP)N1: activation energy 50.6 ± 0.6 kcal/mol, ΔE +1.6 ± 0.6 kcal/mol

# C#C/C(=C\OC)[C@@H]1O[C@H]1C
→ C#C/C(=C\OC)C(C)C=O: activation energy 53.2 ± 2.0 kcal/mol, ΔE -17.4 ± 0.4 kcal/mol
→ C#C/C(=C/C(C)=O)COC: activation energy 58.7 ± 2.0 kcal/mol, ΔE -19.6 ± 0.4 kcal/mol
→ C#C/C(=C\OC)C(O)C=C: activation energy 61.8 ± 0.4 kcal/mol, ΔE -6.1 ± 0.4 kcal/mol
→ CC=C=C(C=O)[C@@H]1O[C@H]1C: activation energy 69.0 ± 0.5 kcal/mol, ΔE -22.5 ± 0.4 kcal/mol